Lowest calculated barriers found (gas phase, electronic energies; products apart; ±2 kJ/mol)

{"reactant": "CN[C@@H](C=N)[C@@H](C)O", "reactions_kj_mol": [{"product": "CC=O.CN/C=C/N", "reaction_energy": 80, "barrier": 147, "type": "loss of acetaldehyde"}, {"product": "CC=O.CNCC=N", "reaction_energy": 77, "barrier": 363, "type": "loss of acetaldehyde"}]}